Loss of formaldehyde, calculated (gas phase, electronic energies; closed-shell steps only; machine-learned potential)

barrier in kJ/mol
COC1(C=O)CN=C(C)C1 | C=O.CC1=NC/C(=C\O)C1 | 241 ± 3
NC(CO)/C(Br)=N/CBr | C=O.N/C=C(\Br)NCBr | 168 ± 3
CCN(C=O)COC | C=O.CCN(C)C=O | 312 ± 2
CCC(=C=C=S)CO | C=O.CCC=C=C=S | 394 ± 9
CCN(C=O)COC | C=O.CC/N=C/OC | 352 ± 2
CCC(F)(OC)/C(C)=N/C | C=O.CC/C(F)=C(/C)NC | 256 ± 3
CCC(C)(OC)C(C)=C=O | C=O.CC/C(C)=C(/C)C=O | 203 ± 2
CON(C(C)=S)C(C)SC | C=O.CSC(C)/N=C(/C)S | 175 ± 3
CCC(N)(C#CCl)CO | C=O.CCC(N)C#CCl | 398 ± 3
C=CN(/C=C(/C)O)CO | C=CN/C=C(/C)O.C=O | 224 ± 3
CC(CO)CC(=C=O)N=O | C=O.CCCC(=C=O)N=O | 398 ± 3
OCNCC#CCl | C=O.NCC#CCl | 180 ± 2
CON(C(C)=S)C(C)SC | C=O.CSC(C)/N=C(\C)S | 190 ± 3
COCC#CC#CC(C)S | C=C=CC#CC(C)S.C=O | 215 ± 3
NC(CO)/C(Br)=N/CBr | C=O.N/C=C(/Br)NCBr | 173 ± 3